Loss of ethylene, calculated (gas phase, electronic energies; products apart, ions in contact; closed-shell steps only; ±0.5 kcal/mol)

barrier, reaction energy in kcal/mol
CCC1(OCN)C=NOC1 | C=C.NCOC1=CNOC1 | 70.3 | 42.5
CCC(=O)C(C)SC | C=C.CSC(C)C=O | 89.6 | 32.8
CCC(=N)/N=C\S | C=C.N=C=NCS | 64.1 | 30.5
CCNC=O | C=C.N=CO | 64.5 | 32.9
CCOS(=O)(=O)[O-] | C=C.O=S(=O)([O-])O | 46.9 | 13.1
C#CCC(=S)OCC | C#CCC(O)=S.C=C | 66.3 | 19.1